Isomers by computed energy, kJ/mol (gas phase, no zero-point energy; best shapes found; from a machine-learned potential, ±3 kJ/mol)

| isomer | energy |
|---|---|
| C=C(C)[Si](N)(CCl)SC | 0 |
| C[C@@H]1CNS[Si@@]1(C)CCl | 72 |
| C=C(C)[Si](C)(CCl)SN | 108 |
| CC1(C)NS[Si]1(C)CCl | 122 |
| C=C(C)[Si](C)(CCl)[NH2+][S-] | 169 |